Easiest reactions found, calculated (electronic energies, gas phase; reactants and products apart; machine-learned potential)

product, barrier, reaction energy (eV)

**C[C@@H]1CC2=C[C@@]2(S)O1**
C=C1CC(C)OC1=S	0.72 ± 0.02	-2.84 ± 0.02
C=C1C=C1S.CC=O	1.19 ± 0.03	0.40 ± 0.03
**C=C1CC1S.NC#CCON**
N[C][C@@]1(CON)C[C@@]12C[C@H]2S	1.07 ± 0.03	-0.46 ± 0.03
C[C@@]1(C(=C=N)CON)C[C@H]1S	1.10 ± 0.03	-2.19 ± 0.03
NOC/C=C(\N)CC1=C(S)C1	1.67 ± 0.03	-1.54 ± 0.03
C=C1C[C@@]1(S)[C@H]([C]N)CON	2.11 ± 0.09	-0.43 ± 0.03